Substituent effects on [R]c1ccccc1 with hydrogen bromide (addition), calculated (gas phase, electronic energies; relative to separate molecules; lowest routes found; ±3 kJ/mol)

R = dimethylphosphino: Br.CP(C)c1ccccc1 → CP(C)C1=CC(Br)CC=C1

R,barrier / kJ/mol,reaction energy / kJ/mol
cyclopropyl,156,48
tert-butyl,163,46
phenyl,168,51
benzyl,169,45
propynyl,171,52
dimethylphosphino,176,47
carboxymethyl,176,49
ethynyl,179,53
dihydroxyboryl,180,53
difluoromethyl,192,50
trifluoromethyl,196,52